Loss of methylamine, calculated reaction energy and barrier (electronic energies, gas phase; products apart; closed-shell steps only; from a machine-learned potential, ±3 kJ/mol)

reaction energy, barrier in kJ/mol
- CC/C=C\C(O)(S)NC → CC/C=C\C(=O)S.CN: 2, 149
- CN[C@@](C)(O)[C@](C)(O)Cl → CC(=O)C(C)(O)Cl.CN: 52, 151
- CC/C(=C/OC)C(=N)NC → CC/C(C#N)=C/OC.CN: 54, 258
- C/C(O)=C/C(P)CN → CC(=O)/C=C\P.CN: 54, 306
- CNC(C)(F)C(C)(C)S → C=C(F)C(C)(C)S.CN: 121, 326
- C/N=C/CNC → C=CN=C.CN: 78, 327
- CC1(C(O)(O)CN)CSCO1 → CC1(C(=O)O)CSCO1.CN: 31, 363
- NCC(N)=C=C=S → CN.N=C=C=C=S: 111, 460